Isomers, calculated energies in kcal/mol (electronic energies, gas phase; best shapes found; from a machine-learned potential)

isomer,energy
N#C[C@H]1CN(O)C[C@@H]1Br,0.0
[C-]#[N+]CN(O)CC(=C)Br,39.1 ± 0.7
ON1CN=C=CC(Br)C1,46.1 ± 0.6

isomer,energy
COC1=CCC(N)C(=O)O1,0.0
COC(=O)/C=C\C(N)C=O,2.0 ± 0.7
COC(=O)/C=C\C(O)C=N,4.8 ± 0.7
COC(=O)/C=C\C(N)=C/O,5.8 ± 0.7
CO/C(O)=C/C=C(/N)C=O,17.1 ± 0.7
CO[C@]12OCC(N)=C[C@H]1O2,29.6 ± 0.7

isomer,energy
COC(=S)CC(C)SC,0.0
CO/C(S)=C/C(C)SC,15.0 ± 0.6
CO/C(S)=C\C(C)SC,16.2 ± 0.6

isomer,energy
CC1CC(C)(C)CCO1,0.0
CCC1OCCC1(C)C,4.2 ± 0.4
C/C=C/C(C)(C)CCO,15.3 ± 0.4

isomer,energy
CSC#CCC(C)(C)C(C)=O,0.0
C=C(O)C(C)(C)CC#CSC,11.4 ± 0.8
CSC#C[C@H]1C[C@@H](O)C1(C)C,16.7 ± 0.8

isomer,energy
O=C(Br)Cc1ccco1,0.0
O=CC(Br)c1ccco1,11.8 ± 0.6
O/C(Br)=C/c1ccco1,16.3 ± 0.6
O=C/C=C\C=C/C(=O)Br,17.5 ± 0.7
O=C(Br)C=C=C/C=C\O,35.6 ± 0.6